Calculated start, saddle point and product (electronic energies, gas phase; machine-learned potential, ±2 kJ/mol)

CPC(CO)CS → C=C(CS)PC.O (loss of water)

Reactant (Å):
C 1.311 -2.279 -0.152
P -0.449 -1.747 -0.093
C -0.278 0.084 -0.409
C -1.671 0.651 -0.686
O -1.671 1.919 -1.313
C 0.445 0.792 0.730
S 0.989 2.471 0.241
H 1.985 -1.660 0.437
H 1.640 -2.270 -1.190
H 1.376 -3.304 0.208
H -0.573 -1.665 1.316
H 0.305 0.162 -1.332
H -2.199 -0.012 -1.369
H -2.240 0.677 0.252
H -1.204 2.539 -0.744
H 1.329 0.238 1.034
H -0.225 0.876 1.585
H 1.316 2.890 1.468

Transition state (Å), 267 kJ/mol above it:
C 1.350 -2.163 -0.524
P -0.419 -1.815 -0.147
C -0.430 -0.020 -0.001
C -1.654 0.655 -0.400
O -1.067 1.417 -1.757
C 0.350 0.638 1.115
S 0.898 2.322 0.616
H 2.041 -1.613 0.112
H 1.540 -1.894 -1.563
H 1.537 -3.230 -0.406
H -0.360 -2.197 1.220
H -0.231 0.717 -1.388
H -2.438 0.049 -0.837
H -2.025 1.483 0.198
H -0.784 2.298 -1.459
H 1.236 0.059 1.356
H -0.240 0.754 2.028
H 0.881 2.904 1.822

Product (Å), at +23 kJ/mol:
C 0.963 -2.032 -0.587
P -0.661 -1.947 0.285
C -0.906 -0.135 0.409
C -1.989 0.385 -0.179
O 0.990 1.429 -1.939
C 0.117 0.670 1.159
S -0.214 2.462 1.100
H 1.736 -1.401 -0.156
H 0.819 -1.744 -1.627
H 1.301 -3.067 -0.568
H -0.157 -2.132 1.595
H 0.177 0.928 -2.026
H -2.699 -0.255 -0.682
H -2.200 1.448 -0.164
H 0.765 2.097 -1.282
H 1.102 0.494 0.733
H 0.130 0.348 2.200
H 0.916 2.818 1.717

Bond lengths, start to saddle to product (Å; atoms in order): C3-H12 1.10, 1.58, 2.87; C4-O5 1.41, 1.66, 3.61; O5-H12 2.64, 1.15, 0.96